Computed reactions and barriers (gas phase, no zero-point energy; products apart; closed-shell steps only; ±0.5 kcal/mol)

CO[C:1]1(F)C=C[CH2:2]1>>CO/[C:1](F)=C\C=[CH2:2]
broken C1–C2
barrier 37.9 kcal/mol, ΔE = -7.2 kcal/mol

CO[C:1]1([F:2])C=[CH:3]C1>>CO[C:1]1=C[CH:3]([F:2])C1
broken C1–F2; formed F2–C3
barrier 51.3 kcal/mol, ΔE = -0.9 kcal/mol

CO[C:1]1([F:2])C=C[CH2:3]1>>CO[C:1]1=CC=[CH:3]1.[FH:2]
broken C1–F2, C3–H4; formed F2–H4
barrier 55.6 kcal/mol, ΔE = 50.6 kcal/mol

F[C:3]1([O:2][CH3:1])C=[CH:4]C1>>F[C:3]1=C[CH2:4]C1.[CH2:1]=[O:2]
broken C1–H5, O2–C3; formed C4–H5
barrier 56.6 kcal/mol, ΔE = 17.3 kcal/mol

C[O:1][C:2]1(F)C=[CH:3]C1>>C[O:1][CH:3]1C=[C:2](F)C1
broken O1–C2; formed O1–C3
barrier 75.0 kcal/mol, ΔE = 6.0 kcal/mol

C1=C[C:3]([O:2][CH3:1])([F:4])C1>>C1=C[C:3](=[O:2])C1.[CH3:1][F:4]
broken C1–O2, C3–F4; formed C1–F4
barrier 79.3 kcal/mol, ΔE = 7.3 kcal/mol

CCN(C=O)C(=[CH2:1])[NH:2]O>>CCN(C=O)/C([CH3:1])=[N:2]\O
broken N2–H3; formed C1–H3
barrier 52.7 kcal/mol, ΔE = -13.4 kcal/mol

C=C([NH:1]O)[N:2](C=O)CC>>C=C([N-:1]O)[NH+:2](C=O)CC
broken N1–H3; formed N2–H3
barrier 59.7 kcal/mol, ΔE = 50.5 kcal/mol

O=C[N:2](C(NO)=[CH2:1])[CH2:3][CH3:4]>>O=C/[N:2]=C(\NO)[CH3:1].[CH2:3]=[CH2:4]
broken N2–C3, C4–H5; formed C1–H5
barrier 62.1 kcal/mol, ΔE = 16.4 kcal/mol

C=C(N(CC)[CH:2]=[O:3])[NH:1]O>>C=C1N(CC)[CH:2]([OH:3])[N:1]1O
broken N1–H4; formed N1–C2, O3–H4
barrier 62.9 kcal/mol, ΔE = 19.9 kcal/mol

CCN(C(=[CH2:1])[NH:2]O)[CH:3]=[O:4]>>CCN1/C(=[N:2]/O)[CH2:1][O:4][CH2:3]1
broken N2–H5; formed C1–O4, C3–H5
barrier 91.8 kcal/mol, ΔE = 3.7 kcal/mol